Loss of hydrogen sulfide: 10 computed examples (electronic energies, gas phase; products apart; closed-shell steps only)

barrier, reaction energy in kcal/mol
C=NOC(C)(S)S → C=NOC(C)=S.S: 42.9 ± 0.5, 8.7 ± 0.5
C=C[C@@H](C)[C@](O)(P)S → C=CC(C)C(=O)P.S: 45.2 ± 0.6, 7.0 ± 0.6
CC[C@@](O)(S)[C@H](C)Cl → CCC(=O)C(C)Cl.S: 46.9 ± 0.6, 9.3 ± 0.6
C#CC#CC(O)S → C#CC#CC=O.S: 47.5 ± 0.5, 11.9 ± 0.5
FC1=CCCOC1(S)C[SiH3] → FC1=C(C[SiH3])OCC=C1.S: 49.2 ± 0.7, 19.0 ± 0.7
COC#C[C@@H](C)[C@](O)(S)SC → COC#C/C(C)=C(/O)SC.S: 50.9 ± 0.8, 14.5 ± 0.8
CC[C@@](O)(S)[C@H](C)Cl → CC/C(O)=C(/C)Cl.S: 59.4 ± 0.6, 20.3 ± 0.6
CCC[C@@H](CC)[C@@](F)(S)SC → CCC/C(CC)=C(\F)SC.S: 60.9 ± 0.8, 15.9 ± 0.8
C[C@@H](N)[C@@](C)(O)CCS → C=C[C@](C)(O)[C@@H](C)N.S: 74.4 ± 0.6, 22.1 ± 0.6
C[Si](C)(N)S → C=[Si](C)N.S: 75.4 ± 0.4, 69.3 ± 0.3